Computed reactions and their energies (gas phase, electronic energies; relative to separate molecules; products in contact; from a machine-learned potential)

Reactant: N#CCC1=CC(=O)C=CC1=O.S
Product: N#CCC1=CC(=O)C=CC1=[OH+].[SH-]
Reaction energy: 1.42 ± 0.09 eV

Reactant: N#CCC1=CC(=O)C=CC1=O.S
Product: N#CCC1=CC(=O)C=CC1(O)S
Reaction energy: -0.18 ± 0.04 eV

Reactant: N#CCC1=CC(=O)C=CC1=O.S
Product: N#CCC1=CC(=O)C(S)CC1=O
Reaction energy: -0.60 ± 0.04 eV

Reactant: N#CCC1=CC(=O)C=CC1=O.S
Product: N#CCC1(S)CC(=O)C=CC1=O
Reaction energy: -0.54 ± 0.04 eV

Reactant: N#CCC1=CC(=O)C=CC1=O.S
Product: N#CCC1=CC(=O)CC(S)C1=O
Reaction energy: -0.64 ± 0.04 eV

Reactant: N#CCC1=CC(=O)C=CC1=O.S
Product: N#CC[C@H]1C(=O)C=CC(=O)[C@@H]1S
Reaction energy: -0.58 ± 0.04 eV